Calculated reactions (gas phase, no zero-point energy; relative to the pair in contact; closed-shell steps only; from a machine-learned potential, ±2 kJ/mol)

C/N=C/C[CH2:1][OH:2].[Cl-:3] → C/N=C/C[CH2:1][Cl:3].[OH-:2] (substitution at carbon): broken C1–O2; formed C1–Cl3; barrier 358 kJ/mol